Calculated reactions, lowest barriers found (gas phase, electronic energies; relative to the pair in contact; products in contact; from a machine-learned potential, ±0.8 kcal/mol)

CC#[O+].N#CCc1cccs1

| product | barrier (kcal/mol) | reaction energy (kcal/mol) |
|---|---|---|
| C=C=O.N#CCC1=[S+]CC=C1 | 30.6 | 24.3 |
| CC(=[OH+])N=C=Cc1cccs1 | 35.6 | 7.8 |